Easiest reactions found, calculated (gas phase, electronic energies; reactants and products apart; closed-shell steps only; from a machine-learned potential)

Reactions of CC(C)=NC(Cl)/C=N/CS
  C=C(C)/N=C/C=N/CS.Cl   barrier 162 ± 3 kJ/mol; ΔE +65 ± 3 kJ/mol  (loss of hydrogen chloride)
  CC(C)N1[C@@H](Cl)[C@@H]1/N=C\S   barrier 249 ± 3 kJ/mol; ΔE +60 ± 3 kJ/mol
  CC(C)=N/C(Cl)=C/NCS   barrier 271 ± 3 kJ/mol; ΔE -5 ± 3 kJ/mol  ([1,3] hydrogen shift)
  CC(C)=NC(Cl)CN1CS1   barrier 277 ± 9 kJ/mol; ΔE +62 ± 3 kJ/mol
  C=C(C)NC(Cl)/C=N/CS   barrier 282 ± 3 kJ/mol; ΔE +6 ± 3 kJ/mol  ([1,3] hydrogen shift)


Reactions of CB1NCC(N)/C1=C(\C)Br
  C=C(Br)C1=[B-](C)NCC1[NH3+]   barrier 186 ± 3 kJ/mol; ΔE +174 ± 3 kJ/mol  ([1,5] hydrogen shift)
  CB(N)NCC=C=C(C)Br   barrier 275 ± 3 kJ/mol; ΔE +17 ± 3 kJ/mol
  CB1NC[C@@H]2N[C@]12[C@@H](C)Br   barrier 325 ± 3 kJ/mol; ΔE +39 ± 3 kJ/mol
  C/C(Br)=C1/[B-]2(C)[NH2+]CC12N   barrier 371 ± 3 kJ/mol; ΔE +245 ± 3 kJ/mol
  CB(/C=C(/C)Br)NCC=N   barrier 403 ± 3 kJ/mol; ΔE +55 ± 3 kJ/mol


Reactions of CC(F)(Cl)OC1(Cl)CCC1
  C=C(F)OC1(Cl)CCC1.Cl   barrier 188 ± 3 kJ/mol; ΔE +119 ± 3 kJ/mol  (loss of hydrogen chloride)
  C=C(Cl)OC1(Cl)CCC1.F   barrier 237 ± 3 kJ/mol; ΔE +89 ± 3 kJ/mol  (loss of hydrogen fluoride)
  CC(F)(Cl)Cl.O=C1CCC1   barrier 293 ± 3 kJ/mol; ΔE +54 ± 3 kJ/mol
  C=C(F)Cl.OC1(Cl)CCC1   barrier 308 ± 3 kJ/mol; ΔE +108 ± 3 kJ/mol


Reactions of C=NNC(S)C(C)C
  C/N=[NH+]\C([S-])C(C)C   barrier 119 ± 2 kJ/mol; ΔE +96 ± 2 kJ/mol  ([1,5] hydrogen shift)
  C/N=[NH+]/C([S-])C(C)C   barrier 162 ± 2 kJ/mol; ΔE +88 ± 2 kJ/mol  ([1,5] hydrogen shift)
  C=N/N=C\C(C)C.S   barrier 167 ± 2 kJ/mol; ΔE +55 ± 2 kJ/mol  (loss of hydrogen sulfide)
  CC(C)C1NNCS1   barrier 167 ± 3 kJ/mol; ΔE -51 ± 2 kJ/mol
  C=N/N=C/C(C)C.S   barrier 201 ± 2 kJ/mol; ΔE +46 ± 2 kJ/mol  (loss of hydrogen sulfide)
  C=NNC=C(C)C.S   barrier 223 ± 2 kJ/mol; ΔE +71 ± 2 kJ/mol  (loss of hydrogen sulfide)


Reactions of CC(C)(C=N)CO
  C=O.CC(C)=CN   barrier 148 ± 2 kJ/mol; ΔE +102 ± 2 kJ/mol  (loss of formaldehyde)
  CC1(C)COC1N   barrier 233 ± 2 kJ/mol; ΔE +35 ± 2 kJ/mol
  C=C(C)C=N.CO   barrier 341 ± 9 kJ/mol; ΔE +109 ± 2 kJ/mol  (loss of methanol)
  CC(C)(C=N)C=O.[H][H]   barrier 394 ± 2 kJ/mol; ΔE +118 ± 2 kJ/mol  (loss of hydrogen)
  C=O.CC(C)C=N   barrier 399 ± 2 kJ/mol; ΔE +98 ± 2 kJ/mol  (loss of formaldehyde)
  CCC(C)(O)C=N   barrier 434 ± 2 kJ/mol; ΔE -9 ± 2 kJ/mol
  C#N.CC(C)CO   barrier 436 ± 9 kJ/mol; ΔE +56 ± 2 kJ/mol  (loss of hydrogen cyanide)


Reactions of Cc1cc(Cl)sn1
  C=C1C=C(Cl)SN1   barrier 326 ± 2 kJ/mol; ΔE +122 ± 2 kJ/mol  ([1,3] hydrogen shift)
  C=C1C=C(Cl)[SH]=N1   barrier 445 ± 2 kJ/mol; ΔE +272 ± 2 kJ/mol  ([1,4] hydrogen shift)


Reactions of C=[N+]=C=C[O-].CN(O)SC=N
  C=N/C(C=O)=[N+](/C)[O-].NC=S   barrier 18 ± 3 kJ/mol; ΔE -227 ± 3 kJ/mol


Reactions of C#C/C=C(/COCC)OCN
  C#C/C=C(\N)COCC.C=O   barrier 226 ± 3 kJ/mol; ΔE +41 ± 3 kJ/mol  (loss of formaldehyde)
  C#C/C=C(/C=O)OCN.CC   barrier 395 ± 9 kJ/mol; ΔE +14 ± 3 kJ/mol  (loss of ethane)